Computed reactant, transition state and product (gas phase, no zero-point energy; from a machine-learned potential, ±0.6 kcal/mol)

CN(C)/C=C/NCO → C=O.CN(C)CC=N (loss of formaldehyde)

Start (Å)
C 1.01 0.86 -2.08
N 0.20 -0.22 -1.54
C -1.07 -0.30 -2.24
C -0.00 -0.04 -0.14
C 0.30 -1.03 0.71
N 0.04 -1.07 2.08
C -0.33 0.14 2.75
O 0.69 1.12 2.82
H 1.17 0.69 -3.14
H 1.98 0.88 -1.58
H 0.53 1.84 -1.95
H -1.65 0.64 -2.15
H -1.66 -1.11 -1.83
H -0.89 -0.49 -3.30
H -0.46 0.89 0.19
H 0.75 -1.93 0.31
H 0.70 -1.63 2.59
H -1.21 0.54 2.25
H -0.58 -0.09 3.78
H 0.96 1.32 1.92

Saddle point (Å), 38 kcal/mol above the start
C 1.28 0.76 -1.63
N 0.12 -0.11 -1.44
C -0.94 0.26 -2.36
C -0.32 -0.10 -0.07
C 0.16 -1.20 0.72
N 0.03 -1.18 2.02
C -0.21 0.19 2.76
O 0.26 1.20 2.06
H 1.66 0.64 -2.64
H 2.07 0.47 -0.93
H 1.04 1.81 -1.45
H -1.31 1.28 -2.18
H -1.77 -0.43 -2.26
H -0.57 0.21 -3.38
H -1.39 0.09 0.06
H 0.77 -1.97 0.25
H 0.50 -1.90 2.53
H -1.29 0.19 2.96
H 0.34 0.01 3.69
H 0.06 0.78 0.74

Product (Å), +11 kcal/mol from the start
C 1.17 0.50 -1.19
N -0.04 -0.27 -1.46
C -0.91 0.49 -2.34
C -0.72 -0.59 -0.22
C 0.06 -1.58 0.58
N 0.23 -1.45 1.83
C 0.25 1.29 2.81
O 0.42 2.06 1.89
H 1.68 0.72 -2.13
H 1.85 -0.08 -0.56
H 0.96 1.44 -0.67
H -1.22 1.45 -1.90
H -1.80 -0.09 -2.56
H -0.39 0.70 -3.27
H -1.68 -1.05 -0.48
H 0.45 -2.43 0.01
H 0.75 -2.24 2.20
H -0.75 0.95 3.11
H 1.09 0.90 3.40
H -0.93 0.30 0.40

Changing bonds at start, saddle and product (Å; atoms numbered as listed): N6-C7 1.43, 1.58, 2.91; O8-H20 0.96, 1.40, 2.68; C4-H20 2.65, 1.26, 1.10